Calculated reaction energies (electronic energies, gas phase; relative to separate molecules; products apart, ions in contact; closed-shell steps only)

From CNC#N.N#CN1SC1N
- CN=C=NC(=N)N1SC1N: ΔE = -61 ± 3 kJ/mol  (addition)

From CCC/C=C\P.FC1=CPC1
- CCCC[C@@H](P)[C@]1(F)C=PC1: ΔE = -104 ± 3 kJ/mol  (addition)
- CCC[C@@H](C=P)[C@@H]1PC[C@H]1F: ΔE = -116 ± 3 kJ/mol  (addition)
- CCCC(C=P)C1(F)CPC1: ΔE = -115 ± 3 kJ/mol  (addition)
- CCC[C@@H](C=P)[C@H]1PC[C@@H]1F: ΔE = -112 ± 3 kJ/mol  (addition)

From COC(=O)c1ccon1
- O=C/C=C1\NCOC1=O: ΔE = -110 ± 3 kJ/mol
- COC(=O)N=C=CC=O: ΔE = 11 ± 3 kJ/mol
- C=[O+][C-](O)c1ccon1: ΔE = 269 ± 3 kJ/mol  ([1,4] hydrogen shift)
- C=O.O=C=C1C=CON1: ΔE = 314 ± 3 kJ/mol  (loss of formaldehyde)
- O=C1OCC2C=C1NO2: ΔE = 300 ± 3 kJ/mol
- O=C1OCN2OCC=C12: ΔE = 117 ± 3 kJ/mol
- C=O.O[C]c1ccon1: ΔE = 357 ± 3 kJ/mol  (loss of formaldehyde)
- COC(=O)C1=C=CON1: ΔE = 253 ± 3 kJ/mol

From C=C(N)NCCl.C=CC1(Br)CO1
- N/C(CCCC1(Br)CO1)=N/CCl: ΔE = -141 ± 4 kJ/mol  (addition)

From CNC(Cl)(CCO)PO
- CN/C(=C\CO)PO.Cl: ΔE = 90 ± 3 kJ/mol  (loss of hydrogen chloride)
- CNC(CCO)=[PH]=[OH+].[Cl-]: ΔE = 30 ± 3 kJ/mol  (dissociation)
- CNC1(Cl)CCOP1.O: ΔE = 23 ± 3 kJ/mol  (loss of water)
- CNC(CO)(CCl)PO: ΔE = 29 ± 3 kJ/mol

From c1cc(C2CC2)no1
- O=CC=C=NC1CC1: ΔE = 19 ± 2 kJ/mol
- C/C=C/c1ccon1: ΔE = -39 ± 2 kJ/mol
- C=CCc1ccon1: ΔE = -21 ± 2 kJ/mol
- C=C(C)c1ccon1: ΔE = -41 ± 2 kJ/mol
- C=C/C=C1/C=CON1: ΔE = 78 ± 2 kJ/mol
- O=C/C=C1\NC12CC2: ΔE = 115 ± 2 kJ/mol
- C1=CONC=1C1CC1: ΔE = 241 ± 2 kJ/mol

From C#CO/C=N/C.C/C=N/C(F)=S
- C/N=C/OC1=CSC(F)=NC1C: ΔE = -269 ± 4 kJ/mol  ([4+2] cycloaddition)

From O=C=C=C(O)Br
- Br.O=C=C=C=O: ΔE = -48 ± 2 kJ/mol  (loss of hydrogen bromide)
- O=C=CC(=O)Br: ΔE = -117 ± 2 kJ/mol  ([1,3] hydrogen shift)